Loss of hydrogen, calculated (gas phase, no zero-point energy; products apart; closed-shell steps only; ±2 kJ/mol)

reaction energy in kJ/mol
- CC(C)(CO)CN[SiH3] → CC(C)(C=O)CN[SiH3].[H][H]: 110
- C=N/C(S)=C\C → C=CC(=S)N=C.[H][H]: 124
- COCCCC(O)S → COCCCC(O)=S.[H][H]: 77
- C[BH2-]/[N+](C)=C\C(C)C → CBN(C)C=C(C)C.[H][H]: 21
- C/C=N\CC#CN → C/C=N\C=C=C=N.[H][H]: 129
- O=CSCC1=CSCS1 → O=CS[C]C1=CSCS1.[H][H]: 339